Substitution at carbon, calculated (electronic energies, gas phase; relative to the pair in contact; from a machine-learned potential, ±1.8 kJ/mol)

(barrier; kJ/mol)
C=[O+]C.N[SiH2]Cl → C=O.C[NH2+][SiH2]Cl: 196
CS[SiH2]Cl.C[S-] → CSC.[S-][SiH2]Cl: 33
CS[SiH2]Cl.[Br-] → CBr.[S-][SiH2]Cl: 73
CO[SiH2]Cl.O=N[O-] → CON=O.[O-][SiH2]Cl: 81
C=[O+]C.FC(F)(F)O[SiH2]Cl → C=O.C[O+]([SiH2]Cl)C(F)(F)F: 224
CS[SiH2]Cl.[C-]#N → CC#N.[S-][SiH2]Cl: 52